[R]CC(=O)Cl (loss of hydrogen chloride): calculated barriers for 54 substituents R (gas phase, no zero-point energy; products apart; closed-shell steps only; lowest routes found; ±0.02 eV)

R = 4-chlorophenyl: O=C(Cl)Cc1ccc(Cl)cc1 → Cl.O=C=Cc1ccc(Cl)cc1

| R | barrier relative to R = H (eV) | reaction energy (eV) |
|---|---|---|
| 2-hydroxyethyl | -0.23 | 1.25 |
| cyano | 0.22 | 1.02 |
| 2-oxopropyl | -0.02 | 1.30 |
| methoxy | 0.25 | 1.65 |
| phenoxy | 0.45 | 1.58 |
| oxiranyl | -0.06 | 1.21 |
| hydroxymethyl | 0.10 | 1.29 |
| isopropyl | -0.12 | 1.28 |
| cyclopropyl | 0.03 | 1.25 |
| nitro | 0.25 | 1.12 |
| hydroxy | 0.05 | 1.76 |
| fluoro | 0.46 | 1.74 |
| 4-(trifluoromethyl)phenyl | -0.05 | 1.07 |
| 4-pyridyl | -0.03 | 1.04 |
| 4-aminophenyl | -0.15 | 1.15 |
| vinyl | -0.07 | 1.07 |
| propynyl | 0.04 | 1.10 |
| ethynyl | 0.08 | 1.07 |
| tert-butyl | -0.19 | 1.24 |
| methoxymethyl | -0.14 | 1.23 |
| methoxycarbonyl | -0.03 | 0.90 |
| dimethylamino | 0.01 | 1.48 |
| carboxymethyl | 0.05 | 1.31 |
| H | 0.00 | 1.23 |
| amino | 0.09 | 1.47 |
| chloromethyl | -0.02 | 1.25 |
| methyl | -0.03 | 1.30 |
| benzyl | -0.02 | 1.30 |
| carboxy | -0.01 | 0.87 |
| acetyl | -0.15 | 0.86 |
| dimethylphosphino | -0.29 | 1.04 |
| 2-thienyl | -0.04 | 1.14 |
| silyl | -0.34 | 0.89 |
| methylthio | -0.10 | 1.15 |
| formyl | -0.07 | 0.82 |
| cyclobutyl | -0.13 | 1.26 |
| phenyl | -0.10 | 1.10 |
| ethyl | -0.10 | 1.29 |
| allyl | -0.09 | 1.29 |
| mercapto | -0.13 | 1.15 |
| carbamoyl | -0.42 | 0.95 |
| cyanomethyl | 0.18 | 1.32 |
| fluoromethyl | -0.06 | 1.19 |
| 4-fluorophenyl | -0.08 | 1.12 |
| chloro | 0.24 | 1.42 |
| trifluoromethoxy | 0.38 | 1.69 |
| trimethylsilyl | -0.50 | 0.97 |
| dihydroxyboryl | -0.14 | 0.88 |
| bromo | 0.15 | 1.36 |
| difluoromethyl | 0.08 | 1.20 |
| isopropenyl | -0.08 | 1.07 |
| methylsulfonyl | 0.18 | 1.02 |
| 4-chlorophenyl | -0.08 | 1.10 |
| trifluoromethyl | 0.22 | 1.16 |
(R = H: 2.04 eV)